Isomers, calculated energies in kJ/mol (gas phase, electronic energies; best shapes found; ±3 kJ/mol)

BC[C@H]1C[C@@](C)(N)S[C@@H]1S  0
BCC1CS(=S)C(C)(N)C1  5
BCCCC(C)(N)SC=S  56
BC[C@H](C=S)C[C@@](C)(N)S  70
BC[C@H](C=S)C[C@@](C)([NH3+])[S-]  138

---

NC1=N[C@@H]2[C@@H](Br)CC[C@]2([SiH3])C1  0
C=C[C@]1([SiH3])CC(N)=N[C@@H]1CBr  90
C=C[C@]1([SiH3])CC(=N)N[C@@H]1CBr  101
C=C[C@@](C)([SiH3])[C@@H](CBr)N=C=N  176
C[C@H]1N2C(=N)C[C@]1([SiH3])[C@H]2CBr  209

---

C=C=C1C=NC1  0
C=C=C=CN=C  14
C1#CCCN=C1  59
C=N[C]C#CC  70

---

COC(Cl)CCC(N)=O  0
COC(CCl)CC(N)=O  22
COC(Cl)CCC(=N)O  51

---

C=C(CCl)CC([O-])C#N  0
C=C([CH-]Cl)CC(O)C#N  42
C=C([CH-]C(O)C#N)CCl  61
C=C(CCl)C[C-](O)C#N  87

---

CCCOCCl  0
COCC(C)Cl  7
COCCCCl  13